Computed reactions and barriers (gas phase, electronic energies; products apart; ±3 kJ/mol)

CB(N)CC(C)C(=[O:1])[CH2:2][CH2:3][OH:4] → CB(N)CC(C)C([OH:1])=[CH2:2].[CH2:3]=[O:4] (loss of formaldehyde): broken C2–C3, O4–H5; formed O1–H5; barrier 175 kJ/mol; energy change +139 kJ/mol

CB(CC(C)[C:2](CCO)=[O:3])[NH2:1] → CB1C[C@@H](C)[C@:2](CCO)([OH:3])[NH:1]1 (rearrangement): broken N1–H4; formed N1–C2, O3–H4; barrier 251 kJ/mol; energy change +4 kJ/mol

CB(N)CC(C)C(=O)[CH2:1][CH2:2][OH:3] → CB(N)CC(C)C(=O)[CH:1]=[CH2:2].[OH2:3] (loss of water): broken C1–H4, C2–O3; formed O3–H4; barrier 287 kJ/mol; energy change +61 kJ/mol

CB(N)C[CH:1](C)C(CCO)=[O:2] → CB(N)C/[C:1](C)=C(/CCO)[OH:2] ([1,3] hydrogen shift): broken C1–H3; formed O2–H3; barrier 322 kJ/mol; energy change +46 kJ/mol

CC(C(=O)CCO)[CH2:3][B:1](C)[NH2:2] → CC(C(=O)CCO)[CH3:3].C[B:1]=[NH:2] (fragmentation): broken B1–C3, N2–H4; formed C3–H4; barrier 360 kJ/mol; energy change +132 kJ/mol

CB(N)C[CH:1](C)[C:2](=O)[CH2:3]CO → CB(N)C[C:1](C)=[C:2]=O.OC[CH3:3] (loss of ethanol): broken C1–H4, C2–C3; formed C3–H4; barrier 385 kJ/mol; energy change +130 kJ/mol